Easiest reactions found, calculated (gas phase, no zero-point energy; relative to the pair in contact; products in contact; from a machine-learned potential, ±0.03 eV)

From C=C/C=C\C(F)(F)F.[OH-]

| product | reaction energy (eV) | barrier (eV) |
|---|---|---|
| C=C/C=[C-]\C(F)(F)F.O | -0.20 | 0.03 |
| C=CC(O)[CH-]C(F)(F)F | -0.56 | 0.13 |
| O.[CH-]=C/C=C\C(F)(F)F | 0.02 | 0.14 |
| C=[C-]/C=C\C(F)(F)F.O | -0.19 | 0.14 |